Calculated relative energies of isomers, kcal/mol (gas phase, no zero-point energy; best shapes found; ±0.7 kcal/mol)

CNC(Cl)(CCl)CSC=O  0.0
C=NC(Cl)(CCl)CSCO  16.3
CN1OCSCC1(Cl)CCl  39.1